Computed reactant, transition state and product (electronic energies, gas phase; ±3 kJ/mol)

C[C@@H]1C[C@H](N=S)ON(C)O1 → CC(C/C=N\[S-])O[N+](C)=O (ring opening)

Start (Å)
C -2.340 -0.770 -0.711
C -1.022 -0.656 0.013
C -0.886 0.646 0.793
C 0.557 0.813 1.257
N 0.678 2.084 1.921
S 1.654 3.175 1.363
O 1.424 0.671 0.150
N 1.245 -0.684 -0.299
C 2.236 -0.827 -1.354
O -0.002 -0.704 -0.985
H -2.391 -1.705 -1.263
H -3.160 -0.741 0.006
H -2.459 0.057 -1.409
H -0.871 -1.505 0.687
H -1.134 1.486 0.142
H -1.555 0.652 1.653
H 0.805 0.054 2.005
H 3.215 -0.751 -0.894
H 2.101 -1.811 -1.791
H 2.108 -0.053 -2.109

Saddle point (Å), 147 kJ/mol above the start
C -2.290 -0.560 -0.795
C -0.975 -0.505 -0.050
C -0.851 0.768 0.780
C 0.401 0.821 1.600
N 0.902 1.928 2.149
S 0.747 3.339 1.376
O 1.588 0.595 0.042
N 1.301 -0.564 -0.428
C 2.304 -1.160 -1.296
O 0.036 -0.597 -1.069
H -2.346 -1.459 -1.403
H -3.115 -0.566 -0.084
H -2.391 0.310 -1.441
H -0.867 -1.380 0.600
H -0.882 1.653 0.142
H -1.707 0.810 1.459
H 0.714 -0.100 2.085
H 3.245 -1.140 -0.759
H 2.003 -2.180 -1.513
H 2.383 -0.584 -2.219

Product (Å), 61 kJ/mol from the start
C -1.763 -0.447 0.588
C -0.280 -0.289 0.334
C 0.183 1.165 0.448
C 0.157 1.624 1.873
N -0.753 2.362 2.376
S -2.078 3.100 1.899
O 2.182 -0.936 -0.464
N 1.233 -1.377 -1.137
C 1.414 -1.689 -2.548
O -0.055 -0.769 -1.000
H -2.045 -1.496 0.566
H -2.021 -0.029 1.561
H -2.332 0.086 -0.171
H 0.300 -0.910 1.018
H 1.200 1.233 0.065
H -0.470 1.802 -0.150
H 0.943 1.291 2.545
H 2.307 -2.299 -2.622
H 0.541 -2.226 -2.898
H 1.539 -0.762 -3.107

Bond lengths, start to saddle to product (Å; atoms in order): C4–O7 1.41, 1.97, 4.02


CN(CF)SN → CNCF.N=S

Start (Å)
C 0.436 1.193 -0.876
N 0.766 0.016 -0.080
C 0.635 0.172 1.316
F -0.710 0.328 1.711
S 0.307 -1.484 -0.709
N -1.363 -1.590 -0.725
H 0.771 1.030 -1.896
H 0.953 2.059 -0.466
H -0.636 1.403 -0.879
H 1.147 1.075 1.644
H 1.006 -0.712 1.823
H -1.797 -1.521 0.184
H -1.819 -0.999 -1.404

Saddle point (Å), 229 kJ/mol above the start
C -0.036 1.321 -0.703
N -0.001 0.040 0.010
C 0.341 0.149 1.421
F -0.542 1.011 2.024
S 0.885 -1.348 -0.794
N -0.620 -2.073 -0.931
H -0.332 1.123 -1.729
H 0.948 1.785 -0.692
H -0.756 1.981 -0.225
H 1.346 0.551 1.543
H 0.248 -0.835 1.869
H -0.862 -0.793 -0.255
H -0.921 -1.944 -1.897

Product (Å), 133 kJ/mol from the start
C 0.143 1.680 -0.531
N -0.421 0.396 -0.140
C -0.163 -0.001 1.195
F -0.795 0.832 2.120
S 0.796 -1.349 -1.416
N 0.520 -2.757 -0.776
H -0.080 1.864 -1.578
H 1.225 1.628 -0.416
H -0.237 2.506 0.071
H 0.907 0.055 1.385
H -0.531 -1.011 1.361
H -1.402 0.320 -0.370
H -0.265 -3.194 -1.266

Changing bonds at start, saddle and product (Å; atoms numbered as listed): N2–S5 1.69, 1.83, 2.48; N6–H12 1.01, 1.47, 3.65; N2–H12 3.00, 1.23, 1.01


C=CC(C)(NC)/C(C)=N/C → C/C=C(C)/C(C)=N/C.C=N

Start (Å)
C 0.363 0.351 -2.774
C -0.345 0.350 -1.648
C 0.207 0.345 -0.247
C 1.739 0.257 -0.221
N -0.324 1.544 0.431
C 0.148 2.818 -0.098
C -0.355 -0.859 0.510
C -0.142 -0.917 2.004
N -0.968 -1.756 -0.151
C -1.493 -2.904 0.571
H 1.442 0.313 -2.782
H -0.135 0.365 -3.734
H -1.426 0.376 -1.693
H 2.106 0.308 0.803
H 2.075 -0.681 -0.662
H 2.187 1.075 -0.781
H -0.094 1.497 1.415
H 1.234 2.952 -0.053
H -0.161 2.916 -1.136
H -0.318 3.620 0.471
H 0.579 -0.184 2.355
H -1.085 -0.743 2.523
H 0.215 -1.903 2.299
H -2.092 -3.501 -0.109
H -2.117 -2.612 1.419
H -0.684 -3.532 0.950

Saddle point (Å), 219 kJ/mol above the start
C 0.390 1.258 -2.396
C -0.159 0.237 -1.619
C 0.420 -0.156 -0.424
C 1.921 -0.153 -0.247
N 0.024 1.681 0.668
C 0.062 2.746 -0.179
C -0.349 -1.100 0.443
C -0.109 -1.083 1.929
N -1.191 -1.874 -0.126
C -1.958 -2.774 0.718
H 1.463 1.371 -2.474
H -0.163 1.616 -3.254
H -1.209 0.003 -1.740
H 2.207 -0.227 0.800
H 2.348 -1.015 -0.763
H 2.379 0.745 -0.658
H 0.949 1.579 1.079
H 0.904 3.434 -0.118
H 0.221 2.278 -1.394
H -0.898 3.231 -0.345
H 0.647 -0.364 2.223
H -1.034 -0.816 2.440
H 0.187 -2.072 2.283
H -2.628 -3.358 0.095
H -2.556 -2.227 1.452
H -1.311 -3.463 1.268

Product (Å), 30 kJ/mol from the start
C 0.969 1.291 -2.570
C 0.126 0.440 -1.676
C 0.525 -0.307 -0.638
C 1.941 -0.401 -0.145
N 0.743 2.105 2.008
C -0.121 2.426 1.133
C -0.499 -1.087 0.122
C -0.214 -1.310 1.586
N -1.533 -1.499 -0.505
C -2.553 -2.241 0.219
H 2.022 1.280 -2.305
H 0.878 0.955 -3.604
H -0.934 0.407 -1.906
H 2.038 0.049 0.844
H 2.252 -1.443 -0.059
H 2.636 0.098 -0.812
H 1.561 2.710 1.940
H 0.005 3.239 0.417
H 0.625 2.327 -2.548
H -1.049 1.866 1.080
H 0.066 -0.369 2.062
H -1.063 -1.736 2.109
H 0.633 -1.988 1.704
H -3.298 -2.589 -0.490
H -3.056 -1.616 0.961
H -2.142 -3.112 0.735

Bond lengths, start to saddle to product (Å; atoms in order): C3–N5 1.48, 2.17, 3.59; C6–H19 1.09, 1.31, 3.76; C1–H19 3.09, 1.44, 1.09